Partners for C=CC#N: lowest calculated barriers found (electronic energies, gas phase; relative to separate molecules; ±3 kJ/mol)

barrier and reaction energy in kJ/mol
1,3-butadiene → N#CC1CC=CCC1   81   -187
phosphoric acid → N#CCCOP(=O)(O)O   118   -66
aniline → N#C[C@H]1C[C@H]2C=C[C@@H]1C=C2N   124   -2
dimethylamine → CN(C)CCC#N   129   -89
phenol → N#C[C@H]1C[C@@H]2C=C[C@@]1(O)C=C2   130   8
1-methoxybutadiene → C=C[C@H]1CC=C=N[C@H]1OC   148   73